Easiest reactions found, calculated (gas phase, electronic energies; reactants and products apart; closed-shell steps only)

reaction, barrier, reaction energy (kJ/mol)
C=C1C[C@H](C)CC[C@H]1C>>C=CC(C)C/C(C)=C\C,289 ± 2,94 ± 2
C=C1C[C@H](C)CC[C@H]1C>>C=C(C)C(C)C/C=C/C,289 ± 2,90 ± 2
C=C1C[C@H](C)CC[C@H]1C>>C=CC(C)C/C(C)=C/C,301 ± 2,100 ± 2
C=C1C[C@H](C)CC[C@H]1C>>C.C=C1CC=CCC1C,414 ± 9,89 ± 2
C=C1C[C@H](C)CC[C@H]1C>>C.C=C1C=CCCC1C,418 ± 8,73 ± 2
C=C1C[C@H](C)CC[C@H]1C>>C=CC(=C)CC(C)CC,482 ± 2,85 ± 2
CNC.N=CN>>CN(C)C(N)N,168 ± 2,-43 ± 2
CNC.N=CN>>CN(C)C=N.N,233 ± 2,-26 ± 2
CNC.N=CN>>CNC.N[C]N,299 ± 2,103 ± 2
CNC.N=CN>>CN.CNC=N,362 ± 2,-4 ± 2
CNC.N=CN>>CNCC=N.N,367 ± 2,10 ± 2
CC(C)/C(=C/ON)OS>>CC(C)/C(CON)=[O+]/[S-],157 ± 3,48 ± 3
CC(C)/C(=C/ON)OS>>CC(C)C(=C=O)OS.N,308 ± 3,-98 ± 3